Isomers by computed energy, kcal/mol (gas phase, electronic energies; best shapes found; ±0.7 kcal/mol)

isomer,energy
CO/C(Cl)=C(/C=N)CC=O,0
CO/C(Cl)=C1/C=NOCC1,26
C=C/C(CN=O)=C(/Cl)OC,52
CO/C(Cl)=C1/[C]NOCC1,60

isomer,energy
C=NC1=NNCC(N)=C1C,0
C=NC1=C(C)C(=N)CNN1,7
C=NC1=C(C)C(N)=CNN1,12
C=N/N=C(N=C)\C(C)=C\N,18
[CH]/N=C1\NNCC(N)=C1C,39

isomer,energy
C[C@@H](C=O)O[Si@@](C)(N)CO,0
C[C@H](O)C(=O)[Si@@](C)(N)CO,28
C/C(O)=C(\O)[Si](C)(N)CO,30
C[C@@H]1O[C@]1(O)[Si@@](C)(N)CO,43

isomer,energy
NC1(O)CCC=NC1,0
N[C@]1(O)CN[C@@H]2C[C@@H]21,18
N=C(O)CNC1CC1,19